Loss of isocyanic acid, calculated (gas phase, no zero-point energy; products apart; closed-shell steps only; from a machine-learned potential, ±3 kJ/mol)

reaction energy in kJ/mol
CC(S)(S)C(=N)OC(N)=O → CC(S)(S)C(N)=O.N=C=O: -2
NC(Cl)(CS)N=C=O → N=C(Cl)CS.N=C=O: 56
CC(S)(S)C(=N)OC(N)=O → CC(S)(S)C(=N)O.N=C=O: 53
C=C1[C@@H](O)[C@@]1(C)OC=N → CC1=C(C)C1O.N=C=O: -39
NC(=O)C1CCC=C1F → FC1=CCCC1.N=C=O: 72
NC(=O)C1C=CCC1 → C1=CCCC1.N=C=O: 73
C#CCC1=CCCC1C(N)=O → C#CCC1=CCCC1.N=C=O: 74
CC(=O)C1=CCCC1C(N)=O → CC(=O)C1=CCCC1.N=C=O: 88
NC(=O)C1=CCCC1 → C1=CCCC1.N=C=O: 80
CCC1CCC=C1C(N)=O → CCC1C=CCC1.N=C=O: 81
NC(=O)C1=CCCC1C(F)F → FC(F)C1C=CCC1.N=C=O: 83
NC(=O)C1=CCCC1C(=O)O → N=C=O.O=C(O)C1C=CCC1: 91